Calculated reactions, lowest barriers found (electronic energies, gas phase; products apart; from a machine-learned potential, ±0.6 kcal/mol)

**C=C(C)CO/C=C\N**

| product | reaction energy (kcal/mol) | barrier (kcal/mol) |
|---|---|---|
| C=C(C)CC(N)C=O | -14 | 29 |
| C=C(C)C=O.C=CN | +2 | 69 |
| CC1(C(N)C=O)CC1 | -8 | 74 |